Isomers by computed energy, kJ/mol (gas phase, no zero-point energy; best shapes found; machine-learned potential, ±2 kJ/mol)

isomer,energy
CC1(C)CSCC1=N,0
CC1(C)CSC=C1N,9
C[C@]12CSC[C@@]1(N)C2,54
CSCC1(C)CC1=N,166